Hydrogen shift: 10 computed examples (gas phase, electronic energies; closed-shell steps only; from a machine-learned potential)

(barrier, reaction energy; kJ/mol)
CC1=NCC(C)BC1>>CC1=[N+]=CC(C)[BH2-]C1  86 ± 2  59 ± 2
C=C1CC(C)=[O+][C-]1C>>C=C1C=C(C)OC1C  121 ± 9  -191 ± 8
C[C@@]12C=C=C[C@@H](CN1)C2>>C[C@@]12C#C[CH-][C@@H](C[NH2+]1)C2  240 ± 3  221 ± 3
CCC1=NCCN(O)C1=O>>CCC1=C([O-])[NH+](O)CC=N1  251 ± 3  135 ± 3
O=C1C=NCCN1>>[O-]C1=CN=CC[NH2+]1  273 ± 2  155 ± 2
CCC1=NCCN(O)C1=O>>CCC1=C([O-])[N+](O)=CCN1  284 ± 3  138 ± 3
O=C1C=NCCN1>>[O-]C1=CNCC=[NH+]1  287 ± 2  175 ± 2
C1COC[SiH2]C1>>C1C[OH+]C[SiH-]C1  296 ± 2  292 ± 2
COC[C@@H]1NCC[C@H]1Cl>>COCC1[NH2+]CC[C-]1Cl  300 ± 3  265 ± 3
C#C/C(Cl)=C1\N=C(C)NC1C>>C#C/C(Cl)=C1\[N-]C(C)[NH+]=C1C  419 ± 9  152 ± 9